Calculated start, saddle point and product (gas phase, no zero-point energy; from a machine-learned potential, ±0.5 kcal/mol)

CCC(=N)CCO → C=C(N)CC.C=O (loss of formaldehyde)

Start (Å)
C -1.63 1.71 0.34
C -1.24 0.40 1.02
C 0.07 -0.16 0.53
N 1.07 -0.41 1.28
C 0.19 -0.42 -0.95
C 1.38 -1.28 -1.32
O 2.61 -0.64 -1.05
H -2.56 2.09 0.76
H -1.78 1.58 -0.73
H -0.86 2.47 0.48
H -1.18 0.54 2.10
H -2.02 -0.35 0.83
H 0.85 -0.19 2.25
H 0.26 0.53 -1.47
H -0.74 -0.90 -1.30
H 1.32 -2.24 -0.79
H 1.37 -1.49 -2.39
H 2.61 -0.51 -0.09

Saddle point (Å), 35 kcal/mol above the start
C -1.96 1.37 0.69
C -1.06 0.15 0.88
C 0.23 0.29 0.14
N 1.36 0.52 0.80
C 0.33 0.03 -1.24
C 1.36 -1.56 -1.17
O 2.45 -1.33 -0.55
H -2.90 1.24 1.22
H -2.18 1.52 -0.37
H -1.48 2.27 1.06
H -0.86 -0.01 1.94
H -1.57 -0.74 0.51
H 1.32 0.44 1.80
H 1.07 0.59 -1.79
H -0.60 -0.15 -1.77
H 0.64 -2.26 -0.72
H 1.39 -1.64 -2.26
H 2.17 0.02 0.33

Product (Å), 21 kcal/mol from the start
C -1.85 1.54 0.98
C -1.26 0.20 0.55
C -0.01 0.36 -0.28
N 1.04 0.98 0.38
C 0.04 0.01 -1.57
C 1.90 -2.16 -0.58
O 2.74 -1.55 0.03
H -2.75 1.40 1.57
H -2.10 2.14 0.10
H -1.14 2.11 1.58
H -1.02 -0.39 1.44
H -1.99 -0.36 -0.03
H 1.09 0.77 1.37
H 0.93 0.17 -2.17
H -0.84 -0.39 -2.06
H 1.06 -2.66 -0.08
H 1.94 -2.25 -1.68
H 1.94 0.83 -0.05

Bond lengths, start to saddle to product (Å; atoms in order): C5–C6 1.52, 1.90, 3.02; O7–H18 0.97, 1.63, 2.51; N4–H18 2.07, 1.06, 1.01